Isomers by computed energy, kcal/mol (gas phase, no zero-point energy; best shapes found; from a machine-learned potential)

| isomer | energy |
|---|---|
| C=Cc1cccc([O-])c1 | 0.0 |
| C=Cc1[c-]c(O)ccc1 | 36.1 ± 0.4 |
| [CH-]=Cc1cccc(O)c1 | 47.1 ± 0.4 |
| C=Cc1[c-]ccc(O)c1 | 50.0 ± 0.4 |

---

| isomer | energy |
|---|---|
| C=C1CC(=O)N1C | 0.0 |
| CNC1=CC(=O)C1 | 8.9 ± 0.5 |
| C/N=C(/C)C=C=O | 9.1 ± 0.5 |
| CC1=CC(=O)N1C | 15.0 ± 0.5 |
| C=C(C=C=O)NC | 15.5 ± 0.5 |
| C=C1C=C(O)N1C | 35.7 ± 0.5 |

---

| isomer | energy |
|---|---|
| [O-]c1ccccc1 | 0.0 |
| Oc1[c-]cccc1 | 38.0 ± 0.3 |
| Oc1c[c-]ccc1 | 48.8 ± 0.3 |
| O=C1C=CC=[C-]C1 | 58.2 ± 0.3 |

---

| isomer | energy |
|---|---|
| C/C=C1/CCCSC1C(C)=N | 0.0 |
| C=CC1CCCS/C1=C(\C)N | 5.1 ± 0.8 |
| C=C(N)[C@]12SCCC[C@H]1[C@H]2C | 13.5 ± 0.8 |
| C=CC[C@H](C=C)C(=S)[C@@H](C)N | 27.9 ± 0.8 |
| C=CC1CCCS/C1=C(\[CH2-])[NH3+] | 66.3 ± 0.8 |